Computed reactions, easiest found (gas phase, no zero-point energy; reactants and products apart)

# C=N/N=C(/CC)CCO
* C=NNC(=C)CC.C=O, Ea = 2.04 ± 0.03 eV, ΔE +1.19 ± 0.03 eV
* CCC1=NNCOCC1, Ea = 2.42 ± 0.03 eV, ΔE -0.25 ± 0.03 eV
* CCC(=C/CO)/N=N/C, Ea = 2.96 ± 0.09 eV, ΔE +0.39 ± 0.03 eV
* C=NN1[C@@H](CC)[C@H]1CO, Ea = 3.32 ± 0.09 eV, ΔE +0.97 ± 0.03 eV
* C=CO.C=N/N=C/CC, Ea = 3.54 ± 0.09 eV, ΔE +1.05 ± 0.03 eV
* C=N/N=C(\C)CC.C=O, Ea = 4.00 ± 0.03 eV, ΔE +0.85 ± 0.03 eV
* C/N=N/C1(CCO)CC1, Ea = 4.16 ± 0.09 eV, ΔE +0.63 ± 0.03 eV

* * *

# C=N[C@](N)(C[C@H](C)O)NC
* C/N=C(\N)CC(C)O.C=N, Ea = 2.16 ± 0.03 eV, ΔE +0.26 ± 0.03 eV
* C=NC(=N)CC(C)O.CN, Ea = 2.48 ± 0.03 eV, ΔE +0.71 ± 0.03 eV
* C=N/C(CC(C)O)=N\C.N, Ea = 2.73 ± 0.03 eV, ΔE +0.46 ± 0.03 eV
* C=N/C(N)=C\C(C)O.CN, Ea = 3.28 ± 0.03 eV, ΔE +0.87 ± 0.03 eV
* C=NC(C)(N)NC.CC=O, Ea = 3.42 ± 0.03 eV, ΔE +0.66 ± 0.03 eV

* * *

# CC(=O)NC1CCC1.CS
* CSC(C)(O)NC1CCC1, Ea = 1.36 ± 0.03 eV, ΔE +0.21 ± 0.03 eV

* * *

# O=C1OC2(Cl)CP12
* O=C=PCC(=O)Cl, Ea = 0.60 ± 0.02 eV, ΔE -0.82 ± 0.02 eV
* ClC1=PC1.O=C=O, Ea = 1.80 ± 0.02 eV, ΔE -0.28 ± 0.02 eV
* O=C1OC(CCl)=P1, Ea = 2.16 ± 0.09 eV, ΔE -0.03 ± 0.02 eV

* * *

# CC1NN=C1S.CCC1NC1=S
* CC[C@H]1N=C1S[C@@H](C)N/N=C/S, Ea = 1.55 ± 0.04 eV, ΔE -1.19 ± 0.04 eV

* * *

# C#CC(=O)F.CONCCN
* [CH-]=C([NH2+]CCNOC)C(=O)F, Ea = 1.07 ± 0.03 eV, ΔE +0.66 ± 0.03 eV

* * *

# C#[N+][O-].NC(=O)CC(N)=O
* N=C(CC(N)=O)O/C=N\O, Ea = 0.63 ± 0.03 eV, ΔE -0.49 ± 0.03 eV
* NC(=O)CC1(N)OC=NO1, Ea = 0.69 ± 0.03 eV, ΔE -0.99 ± 0.03 eV
* NC(=O)C(/C=N\O)C(N)=O, Ea = 1.87 ± 0.03 eV, ΔE -1.45 ± 0.03 eV

* * *

# C=CC(=C)C.NC(=O)CBr
* CC(C)=CCC(Br)C(N)=O, Ea = 2.02 ± 0.09 eV, ΔE -1.05 ± 0.03 eV
* C/C=C(/C)CC(Br)C(N)=O, Ea = 2.07 ± 0.09 eV, ΔE -0.98 ± 0.03 eV
* C/C(=C/CC(=O)CBr)CN, Ea = 2.28 ± 0.03 eV, ΔE -0.05 ± 0.03 eV
* C=C(C)CCOC(=N)CBr, Ea = 2.28 ± 0.03 eV, ΔE +0.02 ± 0.03 eV
* C=CC(C)CO/C(N)=C/Br, Ea = 2.30 ± 0.03 eV, ΔE +0.66 ± 0.03 eV
* C/C=C(/C)CNC(=O)CBr, Ea = 2.84 ± 0.03 eV, ΔE -0.74 ± 0.03 eV